Computed barriers and reaction energies (gas phase, electronic energies; reactants and products apart; closed-shell steps only)

reactant: C#CN=[C:4]=[O:3].NCC[CH2:2]C#[CH:1]
product: C#C/N=[C:4](\[CH:1]=C=[CH:2]CCN)[OH:3]
bonds: broken C2–H5; formed C1–C4, H5–O3
reaction energy: -63 ± 3 kJ/mol
barrier: 130 ± 3 kJ/mol

reactant: NCC[CH2:2]C#[CH:1].O=C=N[C:4]#[CH:3]
product: NCC[CH:2]=C=[CH:1]/[CH:3]=[CH:4]/N=C=O
bonds: broken C2–H5; formed C1–C3, H5–C4
reaction energy: -205 ± 3 kJ/mol
barrier: 140 ± 3 kJ/mol

reactant: C#CC[CH2:1]CN.C#[C:3][N:4]=C=[O:2]
product: C#CC[CH:1](CN)[C:3]#C.C([OH:2])#[N:4]
bonds: broken C1–H5, C3–N4; formed C1–C3, H5–O2
reaction energy: 47 ± 3 kJ/mol
barrier: 426 ± 9 kJ/mol

reactant: F[C@@:1]12C[C@@H:2](S[S:4]1)[NH:3]2
product: F[C:1](C[CH:2]=S=[S:4])=[NH:3]
bonds: broken C1–S4, C2–N3
reaction energy: -23 ± 2 kJ/mol
barrier: 134 ± 2 kJ/mol

reactant: F[C@@:1]12C[C@@H](S[S:3]1)[NH:2]2
product: F[C:1]1=[N:2]C(S[SH:3])C1
bonds: broken C1–S3, N2–H4; formed S3–H4
reaction energy: 8 ± 2 kJ/mol
barrier: 150 ± 2 kJ/mol

reactant: F[C@@]12N[C@@H:2]([CH2:1]1)[S:3]S2
product: FC1(S[SH:3])N[CH:2]=[CH:1]1
bonds: broken C1–H4, C2–S3; formed S3–H4
reaction energy: 74 ± 2 kJ/mol
barrier: 176 ± 2 kJ/mol

reactant: CC[CH2:1][O:2][CH2:3]/C(C)=[C:4](\C)Br
product: CC(=[CH2:3])[CH:4](C)Br.CC[CH:1]=[O:2]
bonds: broken C1–H5, O2–C3; formed C4–H5
reaction energy: 6 ± 3 kJ/mol
barrier: 204 ± 3 kJ/mol

reactant: CCCOC/C(C)=[C:1](\[CH3:2])[Br:3]
product: CCCOCC(C)=[C:1]=[CH2:2].[BrH:3]
bonds: broken C1–Br3, C2–H4; formed Br3–H4
reaction energy: 134 ± 3 kJ/mol
barrier: 265 ± 3 kJ/mol

reactant: C/C(Br)=C(/C)C[O:3][CH2:2][CH2:1]C
product: C/C(Br)=C(/C)C[OH:3].C[CH:1]=[CH2:2]
bonds: broken C1–H4, C2–O3; formed O3–H4
reaction energy: 67 ± 3 kJ/mol
barrier: 306 ± 3 kJ/mol

reactant: C/C(Br)=C(/C)CO[CH2:3][CH2:2][CH3:1]
product: C/C(Br)=C(/C)CO[CH3:3].[CH2:1]=[CH2:2]
bonds: broken C1–H4, C2–C3; formed C3–H4
reaction energy: 118 ± 3 kJ/mol
barrier: 373 ± 3 kJ/mol

reactant: C[CH2:1]COC/[C:2](C)=[C:3](\C)Br
product: C[C@H:1]1COC[C@@:2]1(C)[C@H:3](C)Br
bonds: broken C1–H4; formed C1–C2, C3–H4
reaction energy: -73 ± 3 kJ/mol
barrier: 384 ± 3 kJ/mol

reactant: C[N:1](C)[CH:2](C1=NCC1)[OH:3]
product: C1CC([CH:2]=[O:3])=N1.C[NH:1]C
bonds: broken N1–C2, O3–H4; formed N1–H4
reaction energy: 79 ± 3 kJ/mol
barrier: 166 ± 3 kJ/mol

reactant: CN(C)C(O)C1=N[CH2:1][CH2:2]1
product: CN(C)C(O)C(N=[CH2:1])=[CH2:2]
bonds: broken C1–C2
reaction energy: 3 ± 3 kJ/mol
barrier: 167 ± 3 kJ/mol

reactant: CN(C)C(O)[C:1]1=[N:2][CH2:3][CH2:4]1
product: CN(C)C(O)[C:1]#[N:2].[CH2:3]=[CH2:4]
bonds: broken C1–C4, N2–C3
reaction energy: 23 ± 3 kJ/mol
barrier: 243 ± 9 kJ/mol

reactant: C[N:1](C)[CH:2](O)C1=N[CH2:3]C1
product: C[NH:1]C.O/[CH:2]=C1/C[CH:3]=N1
bonds: broken N1–C2, C3–H4; formed N1–H4
reaction energy: 113 ± 3 kJ/mol
barrier: 303 ± 3 kJ/mol

reactant: CN(C)[CH:1](O)C1=[N:2]CC1
product: CN(C)/[C:1](O)=C1/CC[NH:2]1
bonds: broken C1–H3; formed N2–H3
reaction energy: 36 ± 3 kJ/mol
barrier: 343 ± 3 kJ/mol

reactant: CNN(C)C[OH:1].[SiH3][C:2]1(Cl)C[O:3]1
product: CNN(C)C[O:1][C:2]([SiH3])(Cl)C[OH:3]
bonds: broken O1–H4, C2–O3; formed O1–C2, H4–O3
reaction energy: -120 ± 3 kJ/mol
barrier: 198 ± 3 kJ/mol

reactant: C[C@H:3]([C@@H:2](N)C(N)=[CH2:1])[NH2:4]
product: C[CH:3]=[NH:4].N/C([CH3:1])=[CH:2]/N
bonds: broken C2–C3, N4–H5; formed C1–H5
reaction energy: 81 ± 2 kJ/mol
barrier: 198 ± 2 kJ/mol

reactant: NC(=[CH2:1])[C@H:2](N)[C@H:3](N)[CH3:4]
product: N/C([CH3:1])=[CH:2]/N.N[CH:3]=[CH2:4]
bonds: broken C2–C3, C4–H5; formed C1–H5
reaction energy: 94 ± 2 kJ/mol
barrier: 252 ± 2 kJ/mol

reactant: C[C@@H](N)[C@@H](N)C(=[CH2:1])[NH2:2]
product: C[C@@H](N)[C@@H](N)C([CH3:1])=[NH:2]
bonds: broken N2–H3; formed C1–H3
reaction energy: -23 ± 2 kJ/mol
barrier: 267 ± 2 kJ/mol

reactant: C=C(N)[C@H:1]([NH2:2])[C@@H:3](C)N
product: C=C(N)/[CH:1]=[C:3](/C)N.[NH3:2]
bonds: broken C1–N2, C3–H4; formed N2–H4
reaction energy: 19 ± 2 kJ/mol
barrier: 286 ± 2 kJ/mol

reactant: C[C@@H](N)[C@@H:3](N)[C:2](N)=[CH2:1]
product: C[C@@H](N)[C@:3]1(N)[CH2:1][C@H:2]1N
bonds: broken C3–H4; formed C1–C3, C2–H4
reaction energy: 39 ± 2 kJ/mol
barrier: 309 ± 3 kJ/mol